Isomers, calculated energies in kcal/mol (gas phase, no zero-point energy; best shapes found; from a machine-learned potential, ±0.6 kcal/mol)

CCC(=O)C(C)CN  0
CCC(C)(C=O)CN  7
CC[C@H]1O[C@@]1(C)CN  23

CNC(=O)C(C)(O)Br  0
C=C(O)C(O)(Br)NC  27
C=C(O)C([O-])(Br)[NH2+]C  43

C[C@@H]1O[C@@H]2C[C@@H](N)N1C2  0
C=CN1C[C@H](O)C[C@H]1N  3
C/C=N\CC(O)CC=N  10
C=CN(CC=O)C(C)N  13
C=CNCC(O)CC=N  13

F[C@H]1C[C@H]2C[C@@H]1NCS2  0
FCCC1CC=NCS1  10
C[C@@H]1C[C@H](F)C=NCS1  12
C=N[C@H]1C[C@@H](S)C[C@@H]1F  13
NCS[C@@H]1C=C[C@@H](F)C1  13
NCSC1CC=C(F)C1  14
F[C@H]1C=CC[C@@H]1NCS  16
F[C@H]1CC=C[C@@H]1NCS  18